Calculated barriers (gas phase, electronic energies; relative to separate molecules; closed-shell steps only; from a machine-learned potential)

CC(Cl)=C=N.N#C/C(Cl)=C/O
  C/C(Cl)=C(\N)C(Cl)(C#N)C=O   Ea = 98 ± 3 kJ/mol  (addition)
  CC(Cl)C(=N)O/C=C(\Cl)C#N   Ea = 113 ± 3 kJ/mol  (addition)
  C[C@@](Cl)(C#N)[C@H](O)C(Cl)=C=N   Ea = 137 ± 3 kJ/mol  (addition)

---

CNC#CNO.CO/C=N/O
  CN=C=C(NO)C(NO)OC   Ea = 98 ± 3 kJ/mol  (addition)

---

CNC(C)N(C)[SiH2]C
  C/N=C(/C)NC.C[SiH3]   Ea = 255 ± 2 kJ/mol
  C=CNC.CN[SiH2]C   Ea = 278 ± 2 kJ/mol
  C=CN(C)[SiH2]C.CN   Ea = 296 ± 2 kJ/mol  (loss of methylamine)
  C.C/N=C/N(C)[SiH2]C   Ea = 335 ± 2 kJ/mol  (loss of methane)

---

CN(C)C1CC(=O)OC1=O
  CNC.O=C1C=CC(=O)O1   Ea = 205 ± 3 kJ/mol  (loss of dimethylamine)
  C=NC.O=C1CC=C(O)O1   Ea = 281 ± 3 kJ/mol
  CN(C)C(=C=O)CC(=O)O   Ea = 289 ± 3 kJ/mol
  CN(C)C1C=C(O)OC1=O   Ea = 344 ± 3 kJ/mol  ([1,3] hydrogen shift)
  CN(C)C1=C(O)OC(=O)C1   Ea = 356 ± 3 kJ/mol  ([1,3] hydrogen shift)
  CN1C[C@@]2(O)C[C@@H]1C(=O)O2   Ea = 386 ± 3 kJ/mol

---

NC(=O)/C=[NH+]/[B-](F)(F)F
  NC(=[OH+])/C=N\[B-](F)(F)F   Ea = 184 ± 3 kJ/mol  ([1,4] hydrogen shift)

---

CCCC#CS.N/C=C/C#CO
  CCCC(=C=S)C(N)CC#CO   Ea = 55 ± 4 kJ/mol  (addition)
  CCCC(=C=S)C(C#CO)CN   Ea = 94 ± 4 kJ/mol  (addition)

---

C#CC(S)Cl.[C-]#[N+]/C=C/O
  O[C@@H]1C=N[C]C([C@H](S)Cl)=C1   Ea = 115 ± 3 kJ/mol  ([4+2] cycloaddition)
  [CH]N(C=C=C(S)Cl)/C=C/O   Ea = 185 ± 3 kJ/mol  (addition)
  [C-]#[N+]/C=C/OC(=C)C(S)Cl   Ea = 203 ± 3 kJ/mol  (addition)
  [C-]#[N+]/C=C/O/C=C/C(S)Cl   Ea = 220 ± 3 kJ/mol  (addition)

---

C[C@@]1(N)NCC[C@@]1(N)CF
  CC(=N)C(N)(CF)CCN   Ea = 229 ± 3 kJ/mol
  CC1=NCCC1(N)CF.N   Ea = 246 ± 3 kJ/mol  (loss of ammonia)
  C[C@]1(N)C[C@](N)(F)CCN1   Ea = 275 ± 3 kJ/mol
  C.NC1=NCCC1(N)CF   Ea = 344 ± 9 kJ/mol  (loss of methane)
  CC(=N)NCCC(N)CF   Ea = 364 ± 3 kJ/mol
  CC1(CF)CCNC1(N)N   Ea = 438 ± 3 kJ/mol
  C=N[C@@](C)(N)[C@](C)(N)CF   Ea = 462 ± 3 kJ/mol

---

O=C(C#CBr)C(=O)C1CO1
  O=CCC(=O)C(=O)C#CBr   Ea = 221 ± 9 kJ/mol
  O=C(Br)C#CC(=O)C1CO1   Ea = 318 ± 3 kJ/mol  ([1,3] shift of a group)

---

C#CCC(C)O.Cl[C@@H]1P[C@@H]1Br
  C=C(C[C@@H](C)O)P1[C@H](Br)[C@@H]1Cl   Ea = 193 ± 3 kJ/mol  (addition)

---

CN1CC(Cl)=N1
  C=C(Cl)/N=N/C   Ea = 131 ± 2 kJ/mol  (ring opening)
  C=NCC(=N)Cl   Ea = 157 ± 9 kJ/mol
  C[N+]1=CC(Cl)[N-]1   Ea = 220 ± 2 kJ/mol  ([1,2] hydrogen shift)
  C=NC.N#CCl   Ea = 274 ± 9 kJ/mol  (retro-[2+2] cycloaddition)

---

C/C=C1/C=CO1
  CC=C=CC=O   Ea = 115 ± 1 kJ/mol  (ring opening)
  C=CC1=CCO1   Ea = 314 ± 2 kJ/mol  ([1,5] hydrogen shift)